Retro-[2+2] cycloaddition: 6 computed examples (gas phase, electronic energies; products apart; closed-shell steps only)

barrier, reaction energy in kcal/mol
C/C=C1\OCC1(N)Cl>>C=C(N)Cl.CC=C=O  65.1 ± 0.6  7.8 ± 0.6
C#C[C@H]1CN(C)[C@@]1(C)C(=C)O>>C#CC=C.C=C(O)/C(C)=N/C  73.5 ± 2.1  7.4 ± 0.8
C[C@H]1CS[C@@]1(N)CN>>C=CC.NCC(N)=S  67.9 ± 2.1  10.3 ± 0.6
CC1NC(C#N)(C#N)S1>>CC=S.N#CC(=N)C#N  70.8 ± 2.1  16.0 ± 0.6
C=C=C1CC(=O)S1>>C=C=C=C.O=C=S  55.2 ± 2.1  9.2 ± 0.5
C=C=C1C[C@]12OC[C@H]2C>>C=C=C1CC1=O.C=CC  65.0 ± 0.4  14.4 ± 0.4